Loss of hydrogen fluoride: 10 computed examples (electronic energies, gas phase; products apart; closed-shell steps only; ±3 kJ/mol)

barrier, reaction energy in kJ/mol
NNC(O)(F)SCC#CSS → F.NNC(=O)SCC#CSS: 95, -33
C[C@@](N)(F)[C@H]1CS1 → CC(=N)C1CS1.F: 191, 69
O/C(F)=C(\O)S → F.OC([S-])=C=[OH+]: 218, 179
CC[C@@H](F)[C@H](C)CSC → C/C=C/C(C)CSC.F: 255, 63
CO[C@@H]1C[C@@]1(N)F → COC1=C(N)C1.F: 256, 161
CC[C@@H](F)[C@@](F)(CC)OC → C/C=C/C(F)(CC)OC.F: 271, 52
CC1(/C=N\F)NN(N)SS1 → CC1(C#N)NN(N)SS1.F: 273, -173
CC[C@@H](F)[C@@](F)(CC)OC → C/C=C\C(F)(CC)OC.F: 285, 60
OC(CF)CCF → C=C(O)CCF.F: 288, 36
N[C@@]1(C=S)OCC[C@@]1(F)Cl → F.NC1(C=S)OCC=C1Cl: 291, 65